Computed reactions and barriers (gas phase, electronic energies; relative to separate molecules; products apart, ions in contact; closed-shell steps only)

N=C[C@@H]1C[S:3][C@@:2]1(CO)[CH3:1] → N=CC(C[SH:3])[C:2](CO)=[CH2:1] (rearrangement): broken C1-H4, C2-S3; formed S3-H4; reaction energy 0.39 ± 0.03 eV; barrier 2.62 ± 0.09 eV

C[C@@:1]1([CH2:2]O)[C@H](C=N)C[S:3]1 → C/[C:1](C(C=N)C[SH:3])=[CH:2]/O (rearrangement): broken C1-S3, C2-H4; formed S3-H4; reaction energy 0.06 ± 0.03 eV; barrier 2.74 ± 0.09 eV

C[C@]1(C[OH:1])SC[C@H]1[CH:2]=[NH:3] → C[C@@]12C[O:1][C@H:2]([NH2:3])[C@@H]1CS2 (rearrangement): broken O1-H4; formed O1-C2, N3-H4; reaction energy -0.41 ± 0.03 eV; barrier 2.83 ± 0.03 eV

C[C@@:1]1([CH2:2][OH:3])[C@H](C=N)C[S:4]1 → C[C@@:1]1([OH:3])[C@H](C=N)C[S:4][CH2:2]1 (rearrangement): broken C1-S4, C2-O3; formed C1-O3, C2-S4; reaction energy -0.69 ± 0.03 eV; barrier 2.85 ± 0.03 eV

C[C@:1]1(CO)[S:2][CH2:3][C@H:4]1C=N → C[C:1](CO)=[S:2].N=C[CH:4]=[CH2:3] (retro-[2+2] cycloaddition): broken C1-C4, S2-C3; reaction energy 0.95 ± 0.03 eV; barrier 2.93 ± 0.03 eV


CC(CCl)C[OH:1].O/N=C(\Cl)[CH:3]=[O:2] → C[C@H](CCl)C[O:1][C@H:3](/C(Cl)=N/O)[OH:2] (addition): broken O1-H4; formed O1-C3, H4-O2; reaction energy -0.61 ± 0.04 eV; barrier 1.48 ± 0.04 eV


CC[C:1]#C[O:2][Br:3].O=C=C[SH:4] → CC[CH:1]=C=[O:2].[Br-:3].[O+]#CC=[S:4] (loss of bromide): broken O2-Br3, S4-H5; formed C1-H5; reaction energy -1.30 ± 0.09 eV; barrier 0.19 ± 0.09 eV


C#C[CH2:1][CH:2](CC)[F:3] → C#C/[CH:1]=[CH:2]\CC.[FH:3] (loss of hydrogen fluoride): broken C1-H4, C2-F3; formed F3-H4; reaction energy 0.54 ± 0.02 eV; barrier 2.51 ± 0.02 eV

C#C[CH2:1][CH:2](CC)[F:3] → C#C/[CH:1]=[CH:2]/CC.[FH:3] (loss of hydrogen fluoride): broken C1-H4, C2-F3; formed F3-H4; reaction energy 0.55 ± 0.02 eV; barrier 2.54 ± 0.02 eV

C#CC[CH:1]([F:2])[CH2:3]C → C#CC/[CH:1]=[CH:3]/C.[FH:2] (loss of hydrogen fluoride): broken C1-F2, C3-H4; formed F2-H4; reaction energy 0.64 ± 0.02 eV; barrier 2.72 ± 0.02 eV

C[CH2:4][CH:3](F)[CH2:2]C#[CH:1] → C(=[CH2:1])=[CH2:2].C/[CH:4]=[CH:3]/F (fragmentation): broken C2-C3, C4-H5; formed C1-H5; reaction energy 1.16 ± 0.02 eV; barrier 2.74 ± 0.02 eV

C[CH2:4][CH:3](F)[CH2:2]C#[CH:1] → C(=[CH2:1])=[CH2:2].C/[CH:4]=[CH:3]\F (fragmentation): broken C2-C3, C4-H5; formed C1-H5; reaction energy 1.13 ± 0.02 eV; barrier 2.77 ± 0.02 eV

CC[CH:3](C[C:2]#[CH:1])[F:4] → CC[CH:3]1C/[C:2]1=[CH:1]/[F:4] (rearrangement): broken C3-F4; formed C1-F4, C2-C3; reaction energy 0.33 ± 0.02 eV; barrier 3.37 ± 0.02 eV